Isomers, calculated energies in kcal/mol (gas phase, electronic energies; best shapes found)

isomer,energy
N=C=CC/N=C(\N)CO,0.0
N=C=CC/N=C(/N)CO,3.2 ± 0.6
C#CNC1(N)COCN1,19.3 ± 0.6
C#CNC(N)(CO)N=C,25.0 ± 0.6

isomer,energy
O=C1CCCCC1Cl,0.0
Cl/C=C1/CCCCO1,22.5 ± 0.6
C=CCCC(=O)CCl,23.3 ± 0.6
ClC1=CCCCCO1,24.4 ± 0.6
C=CCC/C(O)=C/Cl,30.0 ± 0.6
OCCCC=C=CCl,50.9 ± 0.6

isomer,energy
CN[Si](C)(O)/C(C)=C(/Cl)C#N,0.0
CN[Si](=O)CC(C)C(Cl)=C=N,39.1 ± 0.8
CN[Si@@]1(O)C[C@@]1(C)C(Cl)=C=N,51.0 ± 0.8

isomer,energy
CC(C)(F)Br,0.0
CC(F)CBr,3.4 ± 0.3
CC(Br)CF,4.8 ± 0.3
C[C-](C)[Br+]F,73.6 ± 0.6

isomer,energy
C[N+](C)=C1CC(C)(C(F)F)O1,0.0
C/C(O)=C(\C=[N+](C)C)C(F)F,0.3 ± 0.8
CC(=O)C(C=[N+](C)C)C(F)F,1.1 ± 0.8
C=C(O)C(C=[N+](C)C)C(F)F,10.2 ± 0.8
C[C@@H]([C@H](C#[O+])C(F)F)N(C)C,40.9 ± 0.8

isomer,energy
C/N=C(/C)C(F)=C=CCl,0.0
C/N=C(/C)C(Cl)=C=CF,1.6 ± 0.6
C#CC(F)(Cl)C(=C)NC,4.2 ± 0.6
C#CC(F)(Cl)/C(C)=N\C,4.5 ± 0.6
C=N[C@@]1(C)C(=C)[C@@]1(F)Cl,8.3 ± 0.6

isomer,energy
C=CCC(CF)C(=O)OC,0.0
CO[C@@H]1OCC=C[C@@H]1CF,16.5 ± 0.7
C=CC/C(CF)=C(\O)OC,24.3 ± 0.7
C=CCO/C(=C\CF)OC,36.6 ± 0.7
C=CCO/C(=C/CF)OC,36.8 ± 0.7

isomer,energy
C[C@@H]1[C@@H](C)N(CF)C[C@@H]1S,0.0
C=C[C@@H](C)[C@@H](S)CNCF,18.1 ± 0.7
C[C@H]([C@@H](C)C=S)N(C)CF,20.4 ± 0.7
CCC(C)N(CF)CC=S,21.5 ± 0.7

isomer,energy
C=NC1(CBr)CCCO1,0.0
C/N=C(/CBr)CCC=O,2.8 ± 0.6
C=CCC(O)(CBr)N=C,9.7 ± 0.6
C=N/C(=C/CCO)CBr,15.1 ± 0.6

isomer,energy
CCCC1=C[SiH2]CC1,0.0
CC[SiH2]C1=CCCC1,2.0 ± 0.6
CCCC#C[SiH2]CC,20.5 ± 0.6